Calculated reactions, lowest barriers found (gas phase, no zero-point energy; products apart)

Reactant: CCO/C(O)=C(/C)S
Product: C=C.CC(S)C(=O)O
Reaction energy: -32 ± 2 kJ/mol
Barrier: 151 ± 2 kJ/mol

Reactant: CCO/C(O)=C(/C)S
Product: CC(S)=C=O.CCO
Reaction energy: 62 ± 2 kJ/mol
Barrier: 173 ± 2 kJ/mol

Reactant: CCO/C(O)=C(/C)S
Product: CCOC(=O)C(C)S
Reaction energy: -111 ± 2 kJ/mol
Barrier: 195 ± 2 kJ/mol

Reactant: CCO/C(O)=C(/C)S
Product: CC[SH+]/C(C)=C(\[O-])O
Reaction energy: 33 ± 2 kJ/mol
Barrier: 198 ± 9 kJ/mol

Reactant: CCO/C(O)=C(/C)S
Product: CCC(C)(S)C(=O)O
Reaction energy: -147 ± 2 kJ/mol
Barrier: 277 ± 9 kJ/mol